Isomers, calculated energies in kcal/mol (electronic energies, gas phase; best shapes found; ±0.6 kcal/mol)

C[Si]1(O)NCC(=O)CO1  0
C[Si@@]1(O)NC[C@@H](C=O)O1  6
C[Si]1(O)NC=C(CO)O1  8
C[Si@@]1(O)N[C@H]2OC[C@H]2O1  15
C[Si@@]1(O)NC[C@]2(CO2)O1  20

CCc1ccc(O)cc1  0
CCC1=CCC(=O)C=C1  18
CCC1=CCC(O)=C=C1  71